Isomers by computed energy, kcal/mol (electronic energies, gas phase; best shapes found; from a machine-learned potential)

isomer,energy
CC/C(C)=C(\N)CSC,0.0
C=C(CC)C(N)CSC,5.1 ± 0.6
CC[C@H]1C[C@]1(N)CSC,8.5 ± 0.6

isomer,energy
C=C(S)C(=C=S)CC=C=O,0.0
C#COC(=S)C1=C(S)CC1,27.9 ± 0.7
C#COC(=S)/C(C)=C1\CS1,29.9 ± 0.7
C#COC(=S)C(=C)C(=C)S,32.6 ± 0.7
C=C=[O+]C(=S)C(=C)C(=C)[S-],64.9 ± 2.1
C#COC(=[SH+])C(=C)C(=C)[S-],76.9 ± 2.1